Lowest calculated barriers found (gas phase, no zero-point energy; products apart; closed-shell steps only)

OC[C@]1(O[C@H](F)[SiH3])CCO1
→ OCC[C@@]1(O[C@H](F)[SiH3])CO1: activation energy 49.2 ± 0.7 kcal/mol; reaction energy 6.1 ± 0.7 kcal/mol
→ OC[C@H]1CCO[SiH2][C@@H](F)O1: activation energy 55.2 ± 0.7 kcal/mol; reaction energy -44.2 ± 0.7 kcal/mol
→ C=C.O=C(CO)OC(F)[SiH3]: activation energy 56.7 ± 0.7 kcal/mol; reaction energy -1.2 ± 0.7 kcal/mol
→ O/C=C1\CCO1.OC(F)[SiH3]: activation energy 64.7 ± 0.8 kcal/mol; reaction energy 27.8 ± 0.7 kcal/mol
→ F.OCC1(OC=[SiH2])CCO1: activation energy 65.3 ± 0.7 kcal/mol; reaction energy 35.0 ± 0.7 kcal/mol

C=NC/C(CC)=C(\C)CC
→ C=C(CC)C1(CC)CN1C: activation energy 43.7 ± 0.7 kcal/mol; reaction energy 12.3 ± 0.7 kcal/mol
→ C#N.C=C(CC)C(C)CC: activation energy 44.4 ± 0.7 kcal/mol; reaction energy 0.7 ± 0.7 kcal/mol
→ C=[NH+][CH-]/C(CC)=C(\C)CC: activation energy 65.8 ± 0.7 kcal/mol; reaction energy 23.5 ± 0.7 kcal/mol
→ CC[C@H]1C=NC[C@@]1(C)CC: activation energy 68.8 ± 0.7 kcal/mol; reaction energy -20.9 ± 0.7 kcal/mol
→ CC/C(C)=C(/C=N/C)CC: activation energy 78.0 ± 0.7 kcal/mol; reaction energy -8.4 ± 0.7 kcal/mol
→ C.C=NCC(=C)/C(C)=C\C: activation energy 82.6 ± 2.1 kcal/mol; reaction energy 18.4 ± 0.7 kcal/mol
→ CC[C@H](C)[C@]1(CC)C=NC1: activation energy 96.7 ± 0.7 kcal/mol; reaction energy 3.5 ± 0.7 kcal/mol

NN1CCC=C1F
→ N/N=C(\F)C1CC1: activation energy 58.4 ± 2.1 kcal/mol; reaction energy 2.2 ± 0.5 kcal/mol
→ N[N+]1=CCC[C-]1F: activation energy 66.5 ± 0.6 kcal/mol; reaction energy 32.9 ± 0.5 kcal/mol
→ N=[N+]1CCC[C-]1F: activation energy 70.3 ± 0.5 kcal/mol; reaction energy 14.3 ± 0.5 kcal/mol

CCC(C)(Cl)O/C(C)=N/N
→ C=C(CC)O/C(C)=N/N.Cl: activation energy 40.5 ± 0.7 kcal/mol; reaction energy 20.3 ± 0.7 kcal/mol
→ C=C(Cl)CC.CC(=O)NN: activation energy 47.7 ± 0.7 kcal/mol; reaction energy 4.2 ± 0.7 kcal/mol
→ C/C(O)=N\N.C=C(Cl)CC: activation energy 64.7 ± 0.7 kcal/mol; reaction energy 15.5 ± 0.7 kcal/mol